[3,3] sigmatropic shift, calculated barrier (electronic energies, gas phase; closed-shell steps only)

(barrier; kcal/mol)
N=C1C(=O)C1(O)C(F)=C=S → O=C=C1NC(=S)C(F)=C1O: 8.6 ± 0.7
CN(N)C1=CN1CC=O → C=COC1N=C1N(C)N: 17.2 ± 0.6
CCC1(SN=S)C=CC1 → CCC1=CC(SN=S)C1: 22.9 ± 2.1
C=CN1OCC=CC1(N)N=C → NC1=N/CC/C=N/OC/C=C\1: 28.6 ± 0.8
C=CN1OCC=CC1(N)N=C → C=N/C(N)=C/C1CC=NOC1: 40.4 ± 0.8
C=C(Cl)C(N)(F)C(=O)C#N → N/C(F)=C(\Cl)CN=C=C=O: 46.4 ± 0.7
[BH3-]/[O+]=C\CCC=C → [BH3-][O+](C=C)CC=C: 47.0 ± 0.5
C=C(CC(=C=O)OC)C(=O)Cl → C=C(COC#COC)C(=O)Cl: 56.1 ± 0.8
O=COCc1osc(=S)c1S → C=C1OSC(=S)C1(S)OC=O: 58.2 ± 0.8
C=C1CC(=C)/C(=C/C)N1 → C=C=C1NC(=C)CC1C: 93.0 ± 2.1